Easiest reactions found, calculated (gas phase, no zero-point energy; relative to separate molecules; products apart, ions in contact)

**N/C(Cl)=N/S**
- Cl.N=C=NS: barrier 37.2 ± 0.4 kcal/mol, reaction energy +22.4 ± 0.3 kcal/mol

* * *

**C=NPCC#CC**
- C=C=C(C)CN=P: barrier 20.7 ± 0.5 kcal/mol, reaction energy +7.2 ± 0.5 kcal/mol
- C=N.CC#CC=P: barrier 53.7 ± 0.5 kcal/mol, reaction energy +26.5 ± 0.5 kcal/mol
- C=[NH+][P-]CC#CC: barrier 55.3 ± 0.5 kcal/mol, reaction energy +14.7 ± 0.5 kcal/mol

* * *

**CC(CF)OS(C)(=O)=O.O=CO**
- CC(CF)OS1(C)(=O)OC(O)O1: barrier 44.8 ± 0.8 kcal/mol, reaction energy +42.7 ± 0.8 kcal/mol
- C=S(=O)(OC(O)O)OC(C)CF: barrier 52.2 ± 0.8 kcal/mol, reaction energy +48.2 ± 0.8 kcal/mol
- CC(O)CF.CS(=O)(=O)OC=O: barrier 64.1 ± 0.8 kcal/mol, reaction energy +11.4 ± 0.8 kcal/mol
- CC(CF)OS(C)(=O)(O)C(=O)O: barrier 71.8 ± 0.9 kcal/mol, reaction energy +50.1 ± 0.9 kcal/mol

* * *

**CS(=O)(=O)OCCC#N.F**
- CS(=O)(O)(F)OCCC#N: barrier 36.5 ± 0.7 kcal/mol, reaction energy +29.9 ± 0.7 kcal/mol
- CS(=O)(=O)OCCC(=N)F: barrier 46.5 ± 0.7 kcal/mol, reaction energy -4.9 ± 0.7 kcal/mol
- CF.N#CCCOS(=O)O: barrier 80.4 ± 0.7 kcal/mol, reaction energy +18.7 ± 0.7 kcal/mol
- CF.N#CCCO.O=S=O: barrier 84.9 ± 0.7 kcal/mol, reaction energy +17.1 ± 0.7 kcal/mol

* * *

**NC1(Br)CNC(=O)N1O**
- NC1=[N+](O)C(=O)NC1.[Br-]: barrier 8.0 ± 0.7 kcal/mol, reaction energy -0.6 ± 0.7 kcal/mol
- N/C(CNC(=O)Br)=N\O: barrier 27.0 ± 0.6 kcal/mol, reaction energy -2.1 ± 0.6 kcal/mol
- NC1(Br)CNC(O)=[N+]1[O-]: barrier 28.7 ± 0.6 kcal/mol, reaction energy +22.4 ± 0.6 kcal/mol
- N=C(Br)CN/C(O)=N/O: barrier 52.0 ± 0.6 kcal/mol, reaction energy +18.5 ± 0.7 kcal/mol
- NC1(Br)CN=C(O)N1O: barrier 59.2 ± 0.6 kcal/mol, reaction energy +16.9 ± 0.6 kcal/mol
- N=C(Br)CNC(=O)NO: barrier 59.3 ± 0.6 kcal/mol, reaction energy +11.0 ± 0.7 kcal/mol

* * *

**NN1NC1=C=O.NSC(O)Br**
- NS[C@@H](Br)OC(=O)[C@H]1NN1N: barrier 31.4 ± 0.8 kcal/mol, reaction energy -55.1 ± 0.8 kcal/mol